Easiest reactions found, calculated (electronic energies, gas phase; products apart; closed-shell steps only)

**C=C(C)[C@H](C)C[C@H](C)OC**
1. C.C=C(C)C(C)CC(C)=O; ΔE = -26 ± 2 kJ/mol; activation energy 373 ± 9 kJ/mol

* * *

**N=CC#CC([SiH3])(C=N)N=O**
1. N=CC#C/C(C=N)=[N+](/[O-])[SiH3]; ΔE = -86 ± 3 kJ/mol; activation energy 72 ± 3 kJ/mol
2. C#N.N=CC=C=C([SiH3])N=O; ΔE = 20 ± 3 kJ/mol; activation energy 154 ± 3 kJ/mol
3. C#N.N=CC#C/C([SiH3])=[NH+]\[O-]; ΔE = -10 ± 3 kJ/mol; activation energy 192 ± 3 kJ/mol
4. N=CC1(N=O)[SiH2]C1=C=CN; ΔE = 41 ± 3 kJ/mol; activation energy 255 ± 3 kJ/mol
5. N=CC1N=CC(N=O)=C1[SiH3]; ΔE = -154 ± 3 kJ/mol; activation energy 275 ± 9 kJ/mol

* * *

**C=CCCCC(C)O**
1. C=CCCCC=C.O; ΔE = 62 ± 1 kJ/mol; activation energy 294 ± 1 kJ/mol
2. C=C.C=CCC(C)O; ΔE = 99 ± 1 kJ/mol; activation energy 326 ± 2 kJ/mol
3. C[C@H]1C[C@@H]1C[C@H](C)O; ΔE = 15 ± 1 kJ/mol; activation energy 334 ± 8 kJ/mol
4. C=CCCC.CC=O; ΔE = 55 ± 1 kJ/mol; activation energy 374 ± 1 kJ/mol
5. C.C=CCCCC=O; ΔE = 43 ± 1 kJ/mol; activation energy 375 ± 1 kJ/mol
6. C[C@H](O)[C@@H]1CC[C@H]1C; ΔE = 1 ± 1 kJ/mol; activation energy 413 ± 1 kJ/mol
7. OC1CCCCCC1; ΔE = -64 ± 1 kJ/mol; activation energy 433 ± 2 kJ/mol